Calculated reactions, lowest barriers found (gas phase, electronic energies; relative to separate molecules; ±0.8 kcal/mol)

reactant: CC/C(N)=C\N.S=CC1CC1
product: CCC(=N)C(N)CC/C=C/S
reaction energy: -30.6 kcal/mol
barrier: 38.7 kcal/mol